Calculated start, saddle point and product (gas phase, no zero-point energy; ±2 kJ/mol)

CCSC(C)(O)C(=C=S)CC → CCC(=C=S)C(C)=O.CCS

Start (Å)
C -3.04 1.59 -1.71
C -1.78 1.26 -0.94
S -1.05 -0.24 -1.63
C 0.45 -0.41 -0.59
C 1.14 -1.69 -1.07
O 1.30 0.71 -0.74
C 0.11 -0.48 0.89
C -0.97 -1.11 1.29
S -2.26 -1.82 1.80
C 1.02 0.15 1.92
C 2.40 -0.50 2.02
H -3.50 2.50 -1.31
H -3.77 0.78 -1.63
H -2.83 1.75 -2.77
H -1.05 2.06 -1.01
H -2.00 1.08 0.11
H 1.39 -1.60 -2.13
H 2.06 -1.83 -0.50
H 0.49 -2.55 -0.93
H 1.42 0.84 -1.69
H 0.52 0.10 2.88
H 1.13 1.21 1.66
H 2.98 -0.02 2.80
H 2.31 -1.56 2.25
H 2.94 -0.39 1.08

Saddle point (Å), 169 kJ/mol above the start
C -2.73 2.05 -1.64
C -1.74 1.14 -0.92
S -1.02 -0.10 -2.04
C 0.75 -0.87 -0.48
C 0.88 -2.25 -1.06
O 1.44 0.10 -1.01
C 0.32 -0.70 0.90
C -0.54 -1.55 1.43
S -1.63 -2.49 2.02
C 0.88 0.44 1.72
C 2.32 0.16 2.14
H -3.16 2.76 -0.94
H -3.53 1.46 -2.08
H -2.24 2.59 -2.44
H -0.94 1.72 -0.47
H -2.24 0.59 -0.12
H 0.93 -2.20 -2.14
H 1.82 -2.66 -0.68
H 0.07 -2.90 -0.75
H 0.60 0.31 -1.82
H 0.25 0.60 2.59
H 0.84 1.34 1.10
H 2.72 0.99 2.72
H 2.38 -0.74 2.75
H 2.95 0.02 1.26

Product (Å), -4 kJ/mol from the start
C -2.98 1.92 -1.11
C -2.31 0.64 -0.65
S -1.88 -0.49 -2.01
C 1.51 -0.92 -0.55
C 1.39 -2.29 -1.18
O 2.19 -0.04 -1.04
C 0.78 -0.66 0.71
C -0.08 -1.54 1.18
S -1.13 -2.56 1.71
C 1.02 0.66 1.41
C 2.35 0.68 2.15
H -3.24 2.54 -0.26
H -3.89 1.70 -1.67
H -2.31 2.49 -1.76
H -1.41 0.84 -0.07
H -2.98 0.05 -0.02
H 1.96 -2.31 -2.10
H 1.76 -3.05 -0.49
H 0.34 -2.50 -1.38
H -0.95 0.30 -2.57
H 0.20 0.85 2.11
H 1.00 1.43 0.65
H 2.52 1.65 2.61
H 2.38 -0.08 2.92
H 3.17 0.50 1.45

Changing bonds at start, saddle and product (Å; atoms numbered as listed): S3-C4 1.83, 2.48, 3.71; O6-H20 0.96, 1.19, 3.51; S3-H20 2.69, 1.68, 1.34


C#CCC=O → C=C=C.[C-]#[O+] (loss of carbon monoxide)

Start (Å)
C -0.28 -0.77 1.12
C 0.12 0.56 0.51
O -0.36 -0.93 2.31
C 0.19 0.51 -0.95
C 0.24 0.41 -2.15
H -0.50 -1.59 0.42
H -0.60 1.31 0.83
H 1.08 0.85 0.93
H 0.28 0.34 -3.21

Saddle point (Å), 189 kJ/mol above the start
C -0.38 -0.98 0.82
C 0.53 0.69 0.66
O -0.55 -1.58 1.79
C 0.36 0.76 -0.71
C -0.19 0.01 -1.56
H -0.57 -0.92 -0.61
H -0.04 1.37 1.29
H 1.52 0.49 1.05
H -0.42 -0.11 -2.60

Product (Å), -13 kJ/mol from the start
C -0.98 -2.08 1.28
C 0.80 1.18 0.51
O -0.71 -2.07 2.37
C 0.28 0.56 -0.51
C -0.25 -0.07 -1.52
H -0.79 -1.00 -1.38
H 0.24 1.93 1.06
H 1.81 0.97 0.84
H -0.15 0.31 -2.53

Bond lengths, start to saddle to product (Å; atoms in order): C1-C2 1.52, 1.91, 3.79; C1-H6 1.10, 1.44, 2.87; C5-H6 3.34, 1.38, 1.08


NCC#CCCF → FCCC1=[C-]C[NH2+]1 (ring closure (ring of 4))

Start (Å)
N -0.74 1.25 2.60
C -0.82 1.77 1.23
C -0.50 0.73 0.26
C -0.28 -0.14 -0.55
C 0.08 -1.17 -1.51
C 1.57 -1.48 -1.43
F 1.88 -2.46 -2.36
H -1.38 0.47 2.70
H -1.04 1.97 3.25
H -0.09 2.58 1.14
H -1.80 2.19 0.97
H -0.16 -0.85 -2.52
H -0.48 -2.09 -1.32
H 2.16 -0.59 -1.66
H 1.84 -1.84 -0.44

Saddle point (Å), 247 kJ/mol above the start
N -0.66 0.52 1.23
C -1.13 1.84 0.59
C -0.87 1.46 -0.84
C -0.43 0.26 -0.51
C 0.13 -1.03 -0.93
C 1.59 -1.16 -0.57
F 2.05 -2.42 -0.92
H -1.39 0.01 1.71
H 0.14 0.62 1.85
H -0.53 2.67 0.97
H -2.17 2.02 0.85
H 0.01 -1.09 -2.01
H -0.43 -1.87 -0.49
H 2.19 -0.42 -1.10
H 1.75 -1.05 0.50

Product (Å), 239 kJ/mol from the start
N -0.65 0.52 1.12
C -1.15 1.88 0.56
C -0.88 1.45 -0.87
C -0.44 0.27 -0.39
C 0.12 -1.02 -0.87
C 1.59 -1.16 -0.53
F 2.05 -2.42 -0.89
H -1.35 -0.04 1.60
H 0.18 0.57 1.71
H -0.54 2.69 0.97
H -2.19 2.02 0.85
H -0.01 -1.03 -1.95
H -0.43 -1.88 -0.46
H 2.18 -0.42 -1.05
H 1.75 -1.07 0.55

Bond lengths, start to saddle to product (Å; atoms in order): N1-C4 3.47, 1.78, 1.55